Calculated reaction energies (electronic energies, gas phase; relative to separate molecules; ±3 kJ/mol)

**C#CC1CCC1.N#CN1CO1**
* C1=NCOC=C(C2CCC2)N=1, energy change -295 kJ/mol
* N=C(C=C=C1CCC1)N1CO1, energy change -112 kJ/mol  (addition)